Calculated reactions (gas phase, electronic energies; relative to separate molecules; closed-shell steps only; from a machine-learned potential)

{"reactant": "CC/N=C(\\C#CCN)CC", "reactions_kj_mol": [{"product": "C/C=N/C(=C=CCN)CC", "barrier": 177, "error": 3, "type": "[1,5] hydrogen shift"}, {"product": "C/C=C(\\C#CCN)NCC", "barrier": 282, "error": 3, "type": "[1,3] hydrogen shift"}, {"product": "C=NC(=C=C(C)CN)CC", "barrier": 310, "error": 3, "type": "[1,5] shift of a group"}, {"product": "CC/N=C(\\C=C1/CN1)CC", "barrier": 391, "error": 3}, {"product": "CCC1=C=C(CN)C(C)N1", "barrier": 416, "error": 3}]}

* * *

{"reactant": "C=C/C=C\\Cl.[CH2-][S+](C)C", "reactions_kj_mol": [{"product": "C[S+](C)CC[CH-]/C=C\\Cl", "barrier": 81, "error": 3, "type": "addition"}]}

* * *

{"reactant": "C#CC(C)SC.C/C(Br)=C/CN", "reactions_kj_mol": [{"product": "C=C(Br)[C@@H](/C=C/[C@H](C)SC)CN", "barrier": 136, "error": 4, "type": "addition"}, {"product": "CS[C@@H](C)/C=C/[C@](C)(Br)/C=C/N", "barrier": 150, "error": 4, "type": "addition"}]}

* * *

{"reactant": "NCC(=S)C(=O)NN", "reactions_kj_mol": [{"product": "NNC(=O)C1(S)CN1", "barrier": 172, "error": 2}, {"product": "NCC(=S)/C(O)=N\\N", "barrier": 218, "error": 2, "type": "[1,3] hydrogen shift"}, {"product": "N/C=C(/S)C(=O)NN", "barrier": 229, "error": 2, "type": "[1,3] hydrogen shift"}, {"product": "C=N.NNC(=O)C=S", "barrier": 312, "error": 9}]}

* * *

{"reactant": "C[Si](C)(C)CO.O=C=NC(=O)N=O", "reactions_kj_mol": [{"product": "C[Si](C)(C)COC(O)(N=O)N=C=O", "barrier": 124, "error": 4, "type": "addition"}, {"product": "C[Si](C)(C)Oc1nc(=O)on1CO", "barrier": 141, "error": 9}]}

* * *

{"reactant": "ON1COCC1=C=S", "reactions_kj_mol": [{"product": "O=[N+]1COC/C1=C\\[S-]", "barrier": 123, "error": 9, "type": "[1,4] hydrogen shift"}, {"product": "OC(=S)C1=NCOC1", "barrier": 144, "error": 9, "type": "[1,3] shift of a group"}, {"product": "O.S=C=C1COC=N1", "barrier": 156, "error": 9, "type": "loss of water"}, {"product": "O=NCOCC#CS", "barrier": 201, "error": 2}, {"product": "C=C(C=S)N(O)C=O", "barrier": 256, "error": 3}, {"product": "[O-][NH+]1COCC1=C=S", "barrier": 423, "error": 9, "type": "[1,2] hydrogen shift"}]}